[R]C1=CC(=O)OC1=O with vinyl alcohol (addition): computed barriers for 6 substituents R (electronic energies, gas phase; relative to separate molecules; lowest routes found; from a machine-learned potential, ±0.6 kcal/mol)

R = methoxy: C=CO.COC1=CC(=O)OC1=O → C=COC1(O)OC(=O)C=C1OC

R,barrier / kcal/mol,reaction energy / kcal/mol
methoxy,40,-3
chloromethyl,40,-4
formyl,41,-3
silyl,41,-3
vinyl,42,-3
aminomethyl,42,-3